Substituent effects on [R]CN=C=S with formic acid (addition), calculated (gas phase, electronic energies; relative to separate molecules; lowest routes found; ±3 kJ/mol)

R = methyl: CCN=C=S.O=CO → CCNC(=S)OC=O

| R | barrier (kJ/mol) | reaction energy (kJ/mol) |
|---|---|---|
| chloro | 74 | -30 |
| trifluoromethoxy | 75 | -30 |
| amino | 77 | -27 |
| mercapto | 78 | -25 |
| carboxy | 79 | -34 |
| methyl | 80 | -23 |
| propynyl | 84 | -30 |
| 2-hydroxyethyl | 84 | -27 |
| propargyl | 95 | -25 |